Isomers, calculated energies in kcal/mol (gas phase, electronic energies; best shapes found; from a machine-learned potential, ±0.6 kcal/mol)

isomer,energy
C=C1C=C1C(C)(C)F,0.0
CC(C)(F)C1=CC=C1,10.2
CC(C)(F)C1=C2CC21,20.1